Computed activation energies (gas phase, electronic energies; relative to separate molecules)

reaction, barrier (kJ/mol)
C/N=C(\Br)OSF >> CN(SF)C(=O)Br  106 ± 2
C/N=C(\Br)OSF >> CN=C=O.FSBr  106 ± 9
C=CO.COC(=O)/C=C\CC(=O)O >> COC(=O)/C=C\CC(O)(O)CC=O  109 ± 2
C=CO.COC(=O)/C=C\CC(=O)O >> COC(=O)C(CC=O)CCC(=O)O  128 ± 2
C=C/C=C/OC.COC(=O)/C=C\Cl >> COC(=O)[C@H]1[C@H](OC)C=CC[C@H]1Cl  89 ± 4
C=C/C=C/OC.COC(=O)/C=C\Cl >> COC(=O)[C@H]1CC=C[C@@H](OC)[C@H]1Cl  95 ± 4
BC(C)=C(O)O.N=CC#CCS >> CC(B/C(=C/C=N)CS)=C(O)O  38 ± 4